Calculated reaction path (gas phase, electronic energies; machine-learned potential, ±0.7 kcal/mol)

C=C(C)SC(C)(N)NC → C/N=C(\C)N.CC(C)=S

Reactant (Å):
C 0.7 -2.0 0.9
C 0.4 -0.9 1.5
C 1.1 -0.4 2.7
S -1.0 0.1 1.0
C -0.2 0.9 -0.6
C -1.3 1.9 -1.0
N 1.0 1.6 -0.3
N 0.1 -0.1 -1.6
C -1.0 -0.8 -2.1
H 0.1 -2.4 0.1
H 1.6 -2.6 1.2
H 2.0 -1.0 3.0
H 0.5 -0.3 3.6
H 1.5 0.6 2.5
H -2.3 1.4 -1.1
H -1.0 2.3 -2.0
H -1.4 2.6 -0.3
H 1.7 1.0 -0.1
H 0.8 2.2 0.6
H 0.8 -0.7 -1.3
H -0.6 -1.6 -2.8
H -1.7 -0.2 -2.7
H -1.6 -1.3 -1.4

Transition state (Å), 18.0 kcal/mol above it:
C 0.4 -1.9 0.7
C -0.0 -0.9 1.6
C 1.0 -0.5 2.7
S -1.5 -0.1 1.6
C 0.1 1.1 -0.9
C -1.0 2.0 -1.3
N 1.0 1.6 -0.1
N 0.2 -0.2 -1.3
C -0.8 -0.7 -2.2
H -0.4 -2.4 0.2
H 1.3 -2.4 0.9
H 2.0 -0.6 2.3
H 0.9 -1.2 3.5
H 0.8 0.5 3.0
H -2.0 1.5 -1.1
H -0.9 2.2 -2.4
H -1.0 2.9 -0.7
H 1.7 0.9 0.3
H 0.8 2.3 0.6
H 0.6 -1.0 -0.4
H -0.5 -1.7 -2.4
H -0.9 -0.2 -3.1
H -1.8 -0.7 -1.7

Product (Å), at -2.9 kcal/mol:
C -0.5 -2.2 0.9
C -0.4 -0.9 1.7
C 1.0 -0.6 2.1
S -1.7 0.1 1.9
C 0.3 1.3 -0.8
C -1.1 1.8 -1.3
N 1.0 2.2 0.0
N 0.8 0.2 -1.2
C 0.1 -0.5 -2.2
H -1.5 -2.3 0.5
H -0.3 -3.0 1.6
H 1.6 -0.5 1.3
H 1.3 -1.4 2.8
H 1.0 0.3 2.7
H -1.8 1.1 -1.1
H -1.0 2.0 -2.3
H -1.3 2.7 -0.8
H 1.8 1.7 0.4
H 0.4 2.7 0.7
H 0.2 -2.2 0.1
H 0.7 -1.4 -2.4
H 0.0 0.0 -3.2
H -0.9 -0.8 -1.9

Bond lengths, start to saddle to product (Å; atoms in order): S4–C5 1.93, 3.13, 3.56; N8–H20 1.01, 1.25, 2.85; C1–H20 2.60, 1.45, 1.09